Isomers by computed energy, kcal/mol (gas phase, electronic energies; best shapes found)

isomer,energy
N=C1SS/C1=N/CO,0
C=NC(=S)C(=S)NO,32 ± 1
C=[NH+]C(=S)/C([S-])=N/O,51 ± 1
O[NH+]1CN=C([S-])C1=S,60 ± 1

isomer,energy
C=C(C)[C@@H]1C(=O)OC[C@@H]1C(=C)C,0
C/C1=C/COC(=O)/C=C(/C)CC1,2 ± 1
C=C(C)C(=C)C(C(=C)C)C(=O)O,5 ± 1
C=C(C)/C=C/OC(=O)C=C(C)C,11 ± 1

isomer,energy
CC1(F)SC(Cl)=C(Cl)/C1=C/N,0
CC1(F)SC(Cl)=C(Cl)/C1=C\N,1 ± 1
C[C@@]1(F)/C(=C(/Cl)C(=S)Cl)[C@H]1N,43 ± 1
CC1=C(/C(Cl)=C(/Cl)SF)C1N,68 ± 1

isomer,energy
CCC(=O)C(N)CC(C)=C=S,0
C=C(C)C(=S)O/C(=C\N)CC,1 ± 1
C=C(C)C1OC(CC)=CNS1,12 ± 1
C=C1CC1(S)O/C(=C\N)CC,40 ± 1

isomer,energy
CC1(F)CCC=N1,0
C/C=N/C(C)=C/F,24 ± 1
C=C/N=C(/C)CF,26 ± 1
C=CNC(=C)CF,27 ± 1
C=C(C)/N=C\CF,28 ± 1
CC1(CF)CC=N1,30 ± 1

isomer,energy
O=C1OC[C@H]2CCCO[C@@H]12,0
C[C@@H]1C[C@@H]2COC(=O)[C@@H]2O1,0
C[C@H]1C[C@@H]2COC(=O)[C@@H]2O1,1 ± 1
O=C1[C@@H]2COC[C@@H](C2)[C@H]1O,11 ± 1
C=CC[C@@H]1COC(=O)[C@@H]1O,11 ± 1
C=C1C[C@@H]2CO[C@@]1(O)[C@@H]2O,23 ± 1
C=CCCCOC(=O)C=O,24 ± 1
C=CC[C@H](C=O)[C@@H](O)C=O,32 ± 1

isomer,energy
BC1=CC(=C)CCN1,0
BC1=NCCC(C)=C1,6 ± 1
BC1=CC2(C)CCN12,43 ± 1

isomer,energy
CSC(N=S)C(=O)C(N)=S,0
CSC(N=S)C(=O)C(=N)S,11 ± 2
CSC1C(=O)C(=N)S[NH+]1[S-],12 ± 2

isomer,energy
CC[C@@H](C(C)=O)[C@H](C)F,0
CC[C@@H](C(C)=O)[C@@H](C)F,2 ± 1
CC/C(=C(/C)O)C(C)F,11 ± 1

isomer,energy
CC(=O)C1CCOC1=O,0
O=CCC1CCOC1=O,6 ± 1
O=C1OCC/C1=C/CO,17 ± 1
O=C1OCC[C@@H]1[C@@H]1CO1,30 ± 1
C=C[C@@H](C(=O)O)[C@@H]1CO1,39 ± 1
O=CCOC1=CCCO1,44 ± 1
OC1=C(C2CO2)CCO1,50 ± 1
O=CC[C@@H](C=O)[C@@H]1CO1,52 ± 1
O=C=C(CCO)C1CO1,60 ± 1